Easiest reactions found, calculated (gas phase, electronic energies; products apart; from a machine-learned potential)

C=C(C)C1([SiH3])CCO1

| product | reaction energy (kJ/mol) | barrier (kJ/mol) | kind |
|---|---|---|---|
| C=C(C)C1CCO[SiH2]1 | -235 ± 2 | 164 ± 2 |  |
| C=C(C)C(=C)[SiH3].C=O | 34 ± 2 | 201 ± 9 | retro-[2+2] cycloaddition |
| CC1(C)[SiH2]C12CCO2 | 56 ± 2 | 224 ± 3 |  |
| C=C(C)C(=[SiH2])CCO | 19 ± 2 | 238 ± 2 |  |
| C=C(C)[C-]1CC=[O+]1.[SiH4] | 285 ± 9 | 301 ± 3 |  |